Computed reactant, transition state and product (gas phase, no zero-point energy; from a machine-learned potential, ±0.7 kcal/mol)

COS(=O)(=O)OCC(C)=O → COS(=O)(=O)O/C=C(/C)O

Reactant (Å):
C 1.1 -0.8 0.3
O 0.7 0.3 1.2
S 0.6 1.7 0.6
O 0.3 1.6 -0.8
O 1.8 2.4 1.0
O -0.5 2.3 1.4
C -1.9 1.8 1.0
C 0.0 -1.4 -0.5
C 0.4 -2.3 -1.6
O -1.2 -1.2 -0.2
H 1.6 -1.5 1.0
H 1.9 -0.4 -0.4
H -2.1 2.2 0.0
H -1.9 0.8 1.1
H -2.5 2.3 1.7
H 0.7 -1.8 -2.4
H 1.3 -2.9 -1.3
H -0.4 -3.0 -1.8

Transition state (Å), 59.5 kcal/mol above it:
C 1.2 -0.8 0.2
O 0.8 0.2 1.3
S 0.7 1.7 0.9
O 0.6 1.7 -0.6
O 1.7 2.5 1.4
O -0.6 2.2 1.4
C -1.9 1.5 1.0
C 0.1 -1.3 -0.6
C 0.5 -2.4 -1.4
O -1.0 -0.7 -0.7
H 2.1 -1.3 0.5
H 0.7 0.7 -1.0
H -2.0 1.6 -0.1
H -1.9 0.5 1.3
H -2.6 2.1 1.5
H 0.3 -2.2 -2.5
H 1.5 -2.8 -1.3
H -0.2 -3.3 -1.2

Product (Å), at 7.7 kcal/mol:
C 0.9 -0.9 0.3
O 0.2 0.0 1.0
S 0.4 1.5 0.6
O -0.2 1.7 -0.7
O 1.8 1.9 0.8
O -0.4 2.2 1.7
C -1.9 2.1 1.6
C 0.5 -1.4 -0.9
C 1.1 -2.6 -1.6
O -0.6 -0.9 -1.5
H 1.8 -1.3 0.8
H -0.8 -0.0 -1.3
H -2.2 2.5 0.6
H -2.1 1.1 1.7
H -2.2 2.7 2.4
H 1.5 -2.3 -2.5
H 2.0 -2.9 -1.0
H 0.4 -3.4 -1.7

Bond lengths, start to saddle to product (Å; atoms in order): C1–H12 1.09, 2.02, 2.47; O10–H12 3.16, 2.19, 0.97